Computed reactions and barriers (gas phase, electronic energies; relative to separate molecules; products apart, ions in contact; closed-shell steps only)

C=C(N)[N:1](C(N)=[O:2])[CH:3](C)[OH:4]>>C=C(N)/[N:1]=C(\N)[OH:2].C[CH:3]=[O:4]
broken N1-C3, O4-H5; formed O2-H5
activation energy 25.5 ± 0.7 kcal/mol, ΔE = 26.3 ± 0.7 kcal/mol

C[CH:3]([N:2](C(N)=O)C(N)=[CH2:1])[OH:4]>>C[CH:3]=[O:4].NC(=O)/[N:2]=C(/N)[CH3:1]
broken N2-C3, O4-H5; formed C1-H5
activation energy 39.4 ± 0.7 kcal/mol, ΔE = 3.9 ± 0.7 kcal/mol

C=C(N)[N:1](C(N)=[O:2])[CH:3](C)[OH:4]>>C=C(N)/[N:1]=C(/N)[OH:2].C[CH:3]=[O:4]
broken N1-C3, O4-H5; formed O2-H5
activation energy 41.8 ± 0.7 kcal/mol, ΔE = 25.4 ± 0.7 kcal/mol

C=[C:1]([NH2:2])[N:3](C(N)=[O:4])C(C)O>>C=[C:1]=[NH:2].CC(O)/[N:3]=C(\N)[OH:4]
broken C1-N3, N2-H5; formed O4-H5
activation energy 50.1 ± 0.7 kcal/mol, ΔE = 40.4 ± 0.7 kcal/mol

C=C([NH2:1])[N:2](C(N)=O)C(C)O>>C=C([NH-:1])[NH+:2](C(N)=O)C(C)O
broken N1-H3; formed N2-H3
activation energy 55.6 ± 0.7 kcal/mol, ΔE = 43.5 ± 0.7 kcal/mol

* * *

Cl[C@H:1]1CCN[C@@H:2]1[Br:3]>>Cl[C:1]1=[CH:2]NCC1.[BrH:3]
broken C1-H4, C2-Br3; formed Br3-H4
activation energy 27.7 ± 0.5 kcal/mol, ΔE = 24.5 ± 0.6 kcal/mol

* * *

C[C@@:1]1(N=O)[O:2][C:3](=O)[C@H:4]1O>>C/[C:1](N=O)=[CH:4]\O.O=[C:3]=[O:2]
broken C1-O2, C3-C4
activation energy 37.0 ± 0.7 kcal/mol, ΔE = -24.9 ± 0.6 kcal/mol

C[C@@:1]1(N=[O:2])OC(=O)[C@H:3]1[OH:4]>>C/[C:1](=N\[OH:2])OC(=O)[CH:3]=[O:4]
broken C1-C3, O4-H5; formed O2-H5
activation energy 44.0 ± 0.6 kcal/mol, ΔE = -16.6 ± 0.6 kcal/mol

* * *

BrC[NH2:1].C=C[BH:2]OC>>C=C[B:2](OC)[NH:1]CBr.[H:3][H:4]
broken N1-H3, B2-H4; formed N1-B2, H3-H4
activation energy 34.6 ± 0.6 kcal/mol, ΔE = -17.5 ± 0.6 kcal/mol

BrC[NH2:1].COB[CH:3]=[CH2:2]>>COB[CH2:3][CH2:2][NH:1]CBr
broken N1-H4; formed N1-C2, H4-C3
activation energy 45.6 ± 0.6 kcal/mol, ΔE = -16.9 ± 0.6 kcal/mol

* * *

CC[C:1]1([F:2])C(F)=C[CH2:3]N1C>>CC[c:1]1c(F)c[cH:3]n1C.[FH:2]
broken C1-F2, C3-H4; formed F2-H4
activation energy 32.3 ± 0.7 kcal/mol, ΔE = -4.1 ± 0.7 kcal/mol

CN1[C:2](F)([CH2:1]C)C(F)=C[CH2:3]1>>C[CH3:1].Cn1[c:2](F)c(F)c[cH:3]1
broken C1-C2, C3-H4; formed C1-H4
activation energy 82.2 ± 0.7 kcal/mol, ΔE = 15.2 ± 0.7 kcal/mol

* * *

C/[C:1](N=O)=[CH:2]/N[NH2:3]>>C[CH:1](N=O)[CH:2]1N[NH:3]1
broken N3-H4; formed C1-H4, C2-N3
activation energy 68.8 ± 0.5 kcal/mol, ΔE = 18.1 ± 0.5 kcal/mol

* * *

C[C@@:1]1([OH:2])[C@H](O)CO[NH:3]1>>C[C:1](C(O)CO[NH2:3])=[O:2]
broken C1-N3, O2-H4; formed N3-H4
activation energy 34.9 ± 0.6 kcal/mol, ΔE = 4.1 ± 0.6 kcal/mol

C[C@:1]1(O)N[O:2][CH2:3][C@H:4]1O>>C/[C:1](O)=[NH+]/[O-:2].O[CH:4]=[CH2:3]
broken C1-C4, O2-C3
activation energy 49.4 ± 0.6 kcal/mol, ΔE = 21.0 ± 0.6 kcal/mol

C[C@:1]1([OH:2])[C@@H](O)CO[NH:3]1>>C[C:1]1=[N:3]OCC1O.[OH2:2]
broken C1-O2, N3-H4; formed O2-H4
activation energy 57.1 ± 0.6 kcal/mol, ΔE = 1.9 ± 0.6 kcal/mol

O[C@@H]1CO[NH:3][C@@:2]1(O)[CH3:1]>>OC(CO[NH2:3])[C:2](O)=[CH2:1]
broken C1-H4, C2-N3; formed N3-H4
activation energy 70.3 ± 0.6 kcal/mol, ΔE = 15.5 ± 0.6 kcal/mol

* * *

ON(P)[CH:2](C=[CH2:1])[S:3][CH3:4]>>ON(P)/[CH:2]=C/[CH3:1].[S:3]=[CH2:4]
broken C2-S3, C4-H5; formed C1-H5
activation energy 38.7 ± 0.6 kcal/mol, ΔE = 24.1 ± 0.6 kcal/mol

C=CC(SC)[N:1]([OH:2])[PH2:3]>>C=CC(SC)[N:1]=[PH2:3][OH:2]
broken N1-O2; formed O2-P3
activation energy 44.8 ± 2.1 kcal/mol, ΔE = -47.7 ± 0.6 kcal/mol

C=CC(SC)[N:1]([OH:2])[PH2:3]>>C=CC(SC)[N:1]=[PH:3].[OH2:2]
broken N1-O2, P3-H4; formed O2-H4
activation energy 51.1 ± 0.6 kcal/mol, ΔE = -21.9 ± 0.6 kcal/mol

C=C[CH:1](SC)[N:2](P)[OH:3]>>C=C/[C:1](SC)=[N:2]\P.[OH2:3]
broken C1-H4, N2-O3; formed O3-H4
activation energy 58.2 ± 0.6 kcal/mol, ΔE = -34.0 ± 0.6 kcal/mol

C=C[CH:1](SC)[N:2](P)[OH:3]>>C=C/[C:1](SC)=[N:2]/P.[OH2:3]
broken C1-H4, N2-O3; formed O3-H4
activation energy 59.2 ± 0.6 kcal/mol, ΔE = -32.6 ± 0.6 kcal/mol

C=C[CH:1](SC)[N:2](P)[OH:3]>>C=C/[CH:1]=[S+]/C.P[NH:2][O-:3]
broken C1-N2, O3-H4; formed N2-H4
activation energy 94.3 ± 2.1 kcal/mol, ΔE = 42.6 ± 2.1 kcal/mol

* * *

C=CN(N)[CH:1]([CH:2]=N)[O:3]C>>C=CN(N)[CH:1]=[C:2]=N.C[OH:3]
broken C1-O3, C2-H4; formed O3-H4
activation energy 68.9 ± 0.7 kcal/mol, ΔE = 28.0 ± 0.6 kcal/mol

C=[CH:1]N(C(C=N)OC)[NH2:2]>>C=[C-:1]N(C(C=N)OC)[NH3+:2]
broken C1-H3; formed N2-H3
activation energy 73.7 ± 0.6 kcal/mol, ΔE = 72.6 ± 0.6 kcal/mol

* * *

CC[C@H]1C[O:1][C@@H:2]1[CH3:3]>>CCC(C[OH:1])[CH:2]=[CH2:3]
broken O1-C2, C3-H4; formed O1-H4
activation energy 63.1 ± 0.3 kcal/mol, ΔE = -4.6 ± 0.3 kcal/mol

CC[C@H:1]1[CH2:2][O:3][C@@H:4]1C>>CC/[CH:1]=[CH:4]/C.[CH2:2]=[O:3]
broken C1-C2, O3-C4
activation energy 65.0 ± 0.3 kcal/mol, ΔE = 12.3 ± 0.3 kcal/mol

CC[C@H:1]1[CH2:2][O:3][C@@H:4]1C>>CC[CH:1]=[CH2:2].C[CH:4]=[O:3]
broken C1-C4, C2-O3
activation energy 65.6 ± 0.3 kcal/mol, ΔE = 6.1 ± 0.3 kcal/mol

CC[C@H:1]1C[O:2][C@@H]1C>>CC[C-:1]1C[OH+:2]C1C
broken C1-H3; formed O2-H3
activation energy 88.3 ± 0.3 kcal/mol, ΔE = 85.8 ± 0.3 kcal/mol

CC[C@H:1]1C[O:2][C@@H:3]1C>>CC/[C:1](C[OH:2])=[CH:3]\C
broken C1-H4, O2-C3; formed O2-H4
activation energy 88.7 ± 0.3 kcal/mol, ΔE = -7.5 ± 0.3 kcal/mol

* * *

C[C@@H]1N(C)N[O:3][C@@H:1]1[OH:2]>>CC(N(C)N[OH:3])[CH:1]=[O:2]
broken C1-O3, O2-H4; formed O3-H4
activation energy 47.4 ± 0.6 kcal/mol, ΔE = 10.5 ± 0.6 kcal/mol

* * *

C[C@H](O)[C@@H:1]1[CH2:2][CH2:3][O:4]1>>CC(O)[CH:1]=[CH2:2].[CH2:3]=[O:4]
broken C1-O4, C2-C3
activation energy 60.7 ± 0.3 kcal/mol, ΔE = 14.1 ± 0.3 kcal/mol

C[C@H](O)[C@@H:1]1[CH2:2][CH2:3][O:4]1>>CC(O)[CH:1]=[O:4].[CH2:2]=[CH2:3]
broken C1-C2, C3-O4
activation energy 64.5 ± 0.3 kcal/mol, ΔE = 7.5 ± 0.3 kcal/mol

C1C[C@@H]([C@H:2]([CH3:1])[OH:3])O1>>C1CC([CH:2]=[CH2:1])O1.[OH2:3]
broken C1-H4, C2-O3; formed O3-H4
activation energy 73.2 ± 0.3 kcal/mol, ΔE = 17.8 ± 0.3 kcal/mol

C[C@H:1]([OH:2])[C@@H:3]1CCO1>>C/[CH:1]=[C:3]1\CCO1.[OH2:2]
broken C1-O2, C3-H4; formed O2-H4
activation energy 79.0 ± 0.3 kcal/mol, ΔE = 12.0 ± 0.3 kcal/mol

C[C@H](O)[C@@H:1]1[CH2:2]C[O:3]1>>CC(O)/[CH:1]=[CH:2]/C[OH:3]
broken C1-O3, C2-H4; formed O3-H4
activation energy 89.2 ± 0.3 kcal/mol, ΔE = -5.8 ± 0.3 kcal/mol